Lowest calculated barriers found (gas phase, no zero-point energy; reactants and products apart; from a machine-learned potential)

reaction, reaction energy, barrier (kcal/mol)
B.C1CN1 -> BC1CN1.[H][H] | -3.6 ± 0.3 | 15.0 ± 0.3
B.C1CN1 -> BCNC | -38.0 ± 0.3 | 24.1 ± 0.3
C=COC.Clc1ccc(C2CN2)cc1 -> CO[C@H]1C[C@@]2([C@@H]3CN3)C=C[C@]1(Cl)C=C2 | +5.0 ± 1.0 | 39.3 ± 1.0
C=COC.Clc1ccc(C2CN2)cc1 -> CO[C@H]1C[C@@]2(Cl)C=C[C@]1([C@@H]1CN1)C=C2 | +3.0 ± 1.0 | 42.2 ± 1.0
C=COC.Clc1ccc(C2CN2)cc1 -> C=COC[C@H]1C=C([C@@H]2CN2)CC=C1Cl | +9.1 ± 1.0 | 75.6 ± 1.0
c1ccc(OC2CN2)cc1 -> [CH2-]/[NH+]=C/Oc1ccccc1 | +27.7 ± 0.7 | 44.5 ± 0.7
c1ccc(OC2CN2)cc1 -> N=CCC1C=CC=CC1=O | -5.4 ± 0.7 | 52.8 ± 0.7
c1ccc(OC2CN2)cc1 -> C1=NC1.O=C1C=CC=CC1 | +43.7 ± 0.7 | 55.4 ± 0.7
c1ccc(OC2CN2)cc1 -> N=CCOc1ccccc1 | -13.3 ± 0.7 | 62.2 ± 2.1
c1ccc(OC2CN2)cc1 -> C/N=C/Oc1ccccc1 | -16.2 ± 0.7 | 62.5 ± 0.7
c1ccc(OC2CN2)cc1 -> C1=NC1.Oc1ccccc1 | +24.8 ± 0.7 | 64.8 ± 0.7
c1ccc(OC2CN2)cc1 -> N/C=C/Oc1ccccc1 | -10.7 ± 0.7 | 66.5 ± 0.7
c1ccc(OC2CN2)cc1 -> C=NCOc1ccccc1 | -9.6 ± 0.7 | 76.1 ± 0.7
c1ccc(OC2CN2)cc1 -> C1=CN1.O=C1C=CC=CC1 | +77.0 ± 0.7 | 83.9 ± 0.7
c1ccc(OC2CN2)cc1 -> C1=CN1.Oc1ccccc1 | +58.2 ± 0.7 | 86.6 ± 0.8
c1ccc(OC2CN2)cc1 -> C1=C[C@H]2C(=CC1)O[C@H]1N[C@@H]21 | +16.1 ± 0.7 | 99.0 ± 0.7
c1ccc(OC2CN2)cc1 -> C1=CC[C@H]2C(=C1)O[C@@H]1CN12 | +21.2 ± 0.7 | 100.0 ± 0.8
c1ccc(OC2CN2)cc1 -> C1=CC2(C=CC1)OC21CN1 | +40.8 ± 0.7 | 100.5 ± 0.9
CO.N#CC1CN1 -> COC(=N)C1CN1 | -16.4 ± 0.5 | 51.0 ± 0.5